Easiest reactions found, calculated (gas phase, electronic energies; reactants and products apart; closed-shell steps only; machine-learned potential)

O=C=C=C(Cl)CO

| product | reaction energy (kcal/mol) | barrier (kcal/mol) | kind |
|---|---|---|---|
| O=C=CC(Cl)C=O | -19.1 ± 0.5 | 38.3 ± 0.5 |  |
| O=C(Cl)C#CCO | -0.8 ± 0.5 | 42.6 ± 0.5 | [1,3] shift of a group |
| Cl.O=C=C=C=CO | +28.7 ± 0.5 | 50.8 ± 0.5 | loss of hydrogen chloride |
| C=O.O=CC#CCl | +34.3 ± 0.5 | 60.3 ± 0.5 | loss of formaldehyde |
| O=C1C=C(Cl)CO1 | -43.7 ± 0.5 | 78.4 ± 0.5 |  |
| C=O.O=C=C=CCl | +23.9 ± 0.5 | 99.3 ± 0.5 | loss of formaldehyde |

COc1ccc(C#N)cc1.c1ccoc1

| product | reaction energy (kcal/mol) | barrier (kcal/mol) | kind |
|---|---|---|---|
| COC1=C[C@@H]2C(C#N)=C[C@H]1[C@@H]1C=CO[C@@H]12 | +11.7 ± 1.1 | 41.1 ± 1.1 | [4+2] cycloaddition |
| COC1=C[C@@H]2C(C#N)=C[C@H]1[C@H]1C=CO[C@H]12 | +11.6 ± 1.1 | 42.3 ± 1.1 | [4+2] cycloaddition |
| CO[C@]1(c2ccco2)C=C[C@H](C#N)C=C1 | +18.0 ± 1.1 | 60.9 ± 1.1 | addition |
| COC1=CCC(C#N)=CC1c1ccco1 | +6.6 ± 1.1 | 62.0 ± 1.1 | addition |
| COC1=C[C@@H]2C(=C=N[C@H]3C=CO[C@H]32)C=C1 | +54.5 ± 1.1 | 64.0 ± 1.1 | [4+2] cycloaddition |
| COC1=CC(c2ccco2)C(=C=N)C=C1 | +30.0 ± 1.1 | 78.3 ± 1.2 | addition |
| COC1=CCC(=C=Nc2ccco2)C=C1 | +35.2 ± 1.1 | 94.8 ± 1.1 | addition |

C/C=C1\CC1(F)S

| product | reaction energy (kcal/mol) | barrier (kcal/mol) | kind |
|---|---|---|---|
| C/C=C1\CC1=S.F | +13.1 ± 0.5 | 49.8 ± 0.5 | loss of hydrogen fluoride |
| C/C=C/CC(F)=S | -27.4 ± 0.5 | 53.0 ± 0.6 |  |
| CC(F)C1=C(S)C1 | +7.6 ± 0.5 | 65.2 ± 0.5 | [1,3] shift of a group |
| C/C=C1C=C\1S.F | +25.0 ± 0.5 | 66.5 ± 0.5 | loss of hydrogen fluoride |

N#CCC#N.P

| product | reaction energy (kcal/mol) | barrier (kcal/mol) | kind |
|---|---|---|---|
| N#CCC(=N)P | -10.8 ± 0.4 | 52.3 ± 0.4 | addition |

BO.N#CO

| product | reaction energy (kcal/mol) | barrier (kcal/mol) | kind |
|---|---|---|---|
| N#COBO.[H][H] | -26.6 ± 0.3 | 24.5 ± 0.3 |  |
| N=C(O)BO | -37.9 ± 0.3 | 35.6 ± 0.3 | addition |
| C#N.OBO | -54.3 ± 0.3 | 39.8 ± 0.3 |  |

CC1=C(Cl)C(C#CO)C1

| product | reaction energy (kcal/mol) | barrier (kcal/mol) | kind |
|---|---|---|---|
| C=C(C)/C(Cl)=C/C#CO | -9.6 ± 0.6 | 30.9 ± 0.6 | ring opening |
| C=C(C)/C(Cl)=C\C#CO | -6.1 ± 0.6 | 38.6 ± 0.6 | ring opening |
| C[C@@H]1C[C@H]2C(=C=O)[C@@]12Cl | -10.6 ± 0.6 | 56.4 ± 0.6 |  |
| C=C1C[C@@H]2/C(=C\O)[C@]12Cl | -0.3 ± 0.7 | 59.8 ± 0.7 |  |
| CC1=C(Cl)C(C=C=O)C1 | -30.6 ± 0.6 | 60.7 ± 0.6 |  |
| C/C(=C\Cl)CC=C=C=O | -18.6 ± 0.6 | 68.6 ± 0.6 |  |

C[BH2-]O[P+](O)(O)OCC(=O)OC

| product | reaction energy (kcal/mol) | barrier (kcal/mol) | kind |
|---|---|---|---|
| CBO[PH](O)(O)OCC(=O)OC | +11.7 ± 0.8 | 27.5 ± 0.8 | [1,3] hydrogen shift |
| C[BH2-]OP(=O)([OH2+])OCC(=O)OC | +40.9 ± 0.8 | 58.4 ± 0.8 | [1,3] hydrogen shift |
| CBOP(=O)(O)O.COC(C)=O | -31.0 ± 0.8 | 60.3 ± 0.8 |  |
| C[BH2-][O+](C)P(=O)(O)OCC(=O)O | +19.1 ± 0.8 | 86.7 ± 0.8 |  |

CC/C=C(\Br)C#CBr

| product | reaction energy (kcal/mol) | barrier (kcal/mol) | kind |
|---|---|---|---|
| C/C=C\C(Br)=C=CBr | -5.0 ± 0.6 | 74.9 ± 0.6 | [1,5] hydrogen shift |
| BrC=C=C(Br)C1CC1 | +1.8 ± 0.6 | 76.9 ± 0.6 |  |
| CCC1=C(Br)C/1=C\Br | +13.7 ± 0.6 | 105.1 ± 0.6 |  |